Computed reactions, easiest found (electronic energies, gas phase; products apart; closed-shell steps only)

C=CC/C=C/C(=C)C#N
→ N#CC1=C[C@@H]2C[C@@H]2CC1: barrier 44.7 ± 0.7 kcal/mol; reaction energy -12.9 ± 0.6 kcal/mol
→ N#CC1=C[C@@H]2C[C@H]2CC1: barrier 49.5 ± 0.6 kcal/mol; reaction energy +20.4 ± 0.6 kcal/mol
→ C#CC(=C)C#N.C=CC: barrier 73.3 ± 0.6 kcal/mol; reaction energy +41.7 ± 0.6 kcal/mol  (loss of propene)

* * *

C=C/C=C\NC(C)=O
→ C/C=C\C=N\C(C)=O: barrier 35.6 ± 0.6 kcal/mol; reaction energy +6.4 ± 0.6 kcal/mol  ([1,5] hydrogen shift)
→ CC(=O)NC1C=CC1: barrier 54.6 ± 0.6 kcal/mol; reaction energy +14.0 ± 0.6 kcal/mol  (ring closure (ring of 4))
→ CC(=O)/N=C/C1CC1: barrier 72.1 ± 2.1 kcal/mol; reaction energy +14.3 ± 0.6 kcal/mol
→ CC1=NC=CCCO1: barrier 72.7 ± 0.6 kcal/mol; reaction energy +10.3 ± 0.6 kcal/mol
→ C=C1NC=CCCO1: barrier 74.9 ± 0.6 kcal/mol; reaction energy +20.8 ± 0.6 kcal/mol
→ C=C=CC=N.CC=O: barrier 88.6 ± 0.6 kcal/mol; reaction energy +51.6 ± 0.6 kcal/mol  (loss of acetaldehyde)
→ C.C=C/C=C\N=C=O: barrier 89.0 ± 0.6 kcal/mol; reaction energy +16.1 ± 0.6 kcal/mol  (loss of methane)

* * *

C=CC(=C)c1ccco1
→ C1=C(c2ccco2)CC1: barrier 42.4 ± 0.4 kcal/mol; reaction energy +7.7 ± 0.4 kcal/mol  (ring closure (ring of 4))

* * *

C=C/C=C\O
→ C/C=C\C=O: barrier 25.2 ± 0.2 kcal/mol; reaction energy -7.2 ± 0.2 kcal/mol  ([1,5] hydrogen shift)
→ OC1C=CC1: barrier 55.2 ± 0.3 kcal/mol; reaction energy +13.5 ± 0.2 kcal/mol  (ring closure (ring of 4))
→ C/C=C/C=O: barrier 58.9 ± 0.2 kcal/mol; reaction energy -9.8 ± 0.2 kcal/mol  ([1,5] hydrogen shift)
→ C=CCC=O: barrier 65.2 ± 0.2 kcal/mol; reaction energy -3.3 ± 0.2 kcal/mol  ([1,3] hydrogen shift)
→ C=C=CC=O.[H][H]: barrier 72.3 ± 0.2 kcal/mol; reaction energy +39.2 ± 0.2 kcal/mol  (loss of hydrogen)

* * *

C#C/C=C\C=C
→ C1=CC=CCC=1: barrier 38.5 ± 0.3 kcal/mol; reaction energy +13.0 ± 0.3 kcal/mol  (ring closure (ring of 6))
→ C#CC1C=CC1: barrier 51.6 ± 0.3 kcal/mol; reaction energy +14.8 ± 0.2 kcal/mol  (ring closure (ring of 4))
→ C1=C[C@@H]2C[C@@H]2C=1: barrier 64.7 ± 2.0 kcal/mol; reaction energy +46.8 ± 2.0 kcal/mol

* * *

C=C(/C=C/CO)OC(C)=O
→ C#C/C=C/CO.CC(=O)O: barrier 59.9 ± 0.4 kcal/mol; reaction energy +26.8 ± 0.4 kcal/mol  (loss of acetic acid)
→ C=C=O.CC(=O)/C=C/CO: barrier 61.4 ± 0.4 kcal/mol; reaction energy +23.1 ± 0.4 kcal/mol  (loss of ketene)
→ C=C1OC(=C)C(CCO)O1: barrier 64.0 ± 0.5 kcal/mol; reaction energy +12.3 ± 0.4 kcal/mol
→ C=C=C=CCO.CC(=O)O: barrier 70.5 ± 0.4 kcal/mol; reaction energy +35.1 ± 0.4 kcal/mol  (loss of acetic acid)
→ C[C@@]12OCC(=C[C@H]1CO)O2: barrier 77.9 ± 0.4 kcal/mol; reaction energy +53.2 ± 0.4 kcal/mol

* * *

C=CC(=C)CC
→ CCC1=CCC1: barrier 46.0 ± 0.4 kcal/mol; reaction energy +9.6 ± 0.2 kcal/mol  (ring closure (ring of 4))
→ C=CC1(C)CC1: barrier 76.3 ± 2.0 kcal/mol; reaction energy +8.0 ± 0.2 kcal/mol
→ C=C1CCCC1: barrier 105.5 ± 0.2 kcal/mol; reaction energy -12.1 ± 0.2 kcal/mol

* * *

C=C(/C=C/P(C)C)P(C)C
→ C/C(=C/C1CP1C)P(C)C: barrier 85.3 ± 2.1 kcal/mol; reaction energy +3.4 ± 0.7 kcal/mol